[1,4] hydrogen shift: 6 computed examples (gas phase, no zero-point energy; closed-shell steps only; from a machine-learned potential)

(reaction energy; kcal/mol)
NC1=CCCC1(N)F | NC1=C[CH-]CC1([NH3+])F | 64.0 ± 0.6
CN1CCC2=CNC2=C1O | CN1CCC2=C[NH2+]C2=C1[O-] | 3.0 ± 0.7
COC#CN(C)O | COC=C=[N+](C)[O-] | -9.6 ± 0.5
CO/C=C(\[SiH3])NO | COC/C([SiH3])=[NH+]\[O-] | -5.2 ± 0.5
C=C(O)/C(S)=C(\C)C=N | C=C([O-])C(=[SH+])C(C)C=N | 35.7 ± 2.1
C=C(CC(C)C)NP | C/C(CC(C)C)=[NH+]\[PH-] | 13.0 ± 0.6